Easiest reactions found, calculated (gas phase, electronic energies; reactants and products apart; closed-shell steps only; machine-learned potential, ±0.7 kcal/mol)

reaction, reaction energy, barrier (kcal/mol)
C[C@H]1CCC[C@H]1CCCl>>C=C[C@@H]1CCC[C@@H]1C.Cl,+19.1,60.0
C[C@H]1CCC[C@H]1CCCl>>C[C@H]1C[C@H]2CC[C@@H]1C2.Cl,+5.2,79.1
O=C1CC(S)C1.S=CN1CS1>>SC1C=C(OSCN2CS2)C1,+14.8,44.3
O=C1CC(S)C1.S=CN1CS1>>O=C1CC(SSCN2CS2)C1,-21.8,52.9
C[C@]1(F)C(Cl)=CC=N[C@H]1N>>C\C(F)=C(Cl)/C=C\N=C\N,+10.2,35.6
C[C@]1(F)C(Cl)=CC=N[C@H]1N>>C[C@@]1(F)C(N)=NC=C[C@@H]1Cl,-12.7,38.1
C[C@]1(F)C(Cl)=CC=N[C@H]1N>>C[C@@]1(F)C=NC=C[C@@]1(N)Cl,+1.4,44.3
C[C@]1(F)C(Cl)=CC=N[C@H]1N>>C=C1C(Cl)=CC=NC1N.F,+13.2,54.7
C[C@]1(F)C(Cl)=CC=N[C@H]1N>>C[C@@]1(F)C(N)=N[C@H]2C[C@]21Cl,+2.3,72.1
C#CN=C=C.CC(F)CN>>C=C=NC(=C)CC(F)CN,-44.6,61.6